Isomers by computed energy, eV (gas phase, no zero-point energy; best shapes found; from a machine-learned potential, ±0.02 eV)

isomer,energy
C/C=C(F)/C=C(/F)Br,0.00
CCC#CC(F)(F)Br,0.47
CCC(F)=C=C(F)Br,0.79
CCC(F)(Br)C#CF,1.34